Loss of ammonia, calculated (gas phase, electronic energies; closed-shell steps only; machine-learned potential, ±3 kJ/mol)

barrier in kJ/mol
CCC(=O)/C(=C/N)CN → C=C(C=N)C(=O)CC.N: 130
NN=C=C(Cl)CS → N.N#CC1(Cl)CS1: 145
CCO/C(F)=C(/C)C(N)O → CCO/C(F)=C(/C)C=O.N: 177
C[C@@]1(N)N[C@@H]1F → CC1=NC1F.N: 219
NCCP(=O)(O)O → C=CP(=O)(O)O.N: 254
C/C(CN)=C(\C)C(C)N → C=C(C)/C(C)=C(\C)N.N: 256
C/C(CN)=C(\C)C(C)N → C=C/C(C)=C(/C)CN.N: 278
C#CC[C@@H](CN)[C@H](C)Cl → C#CCC(=C)C(C)Cl.N: 282
NCC/C(N)=C/S → C=C/C(N)=C/S.N: 291
N/C([O-])=N\Cc1ccc(N)cc1 → N.Nc1[c-]cc(CN=C=O)cc1: 324
CCN(N)C1=CC1 → C/C=N\C1=CC1.N: 335
C[C@@H]1CC=C(C(N)=C=S)[C@H]1Cl → C[C@@H]1C=CC(=C=C=S)[C@H]1Cl.N: 357